C#CCCS(=O)(=O)Cl with 6 partners: lowest calculated barriers found (gas phase, no zero-point energy; reactants and products apart; closed-shell steps only; ±3 kJ/mol)

barrier and reaction energy in kJ/mol
dimethylborane → C#CCCS(=O)OB(C)C.Cl   92   -169
hydrogen cyanide → N=CC=C=CCS(=O)(=O)Cl   143   -48
methyl vinyl ether → COC(C)C=C=CCS(=O)(=O)Cl   155   -100
hydrogen chloride → C=C(Cl)CCS(=O)(=O)Cl   170   -133
water → C#CCCS(=O)(O)(O)Cl   190   148
phosphine → C#CCC[PH3]Cl.O=S=O   260   2